[R]C1CO1 with hydrogen chloride: computed barriers for 9 substituents R (gas phase, no zero-point energy; relative to separate molecules; lowest routes found)

R = acetamido: CC(=O)NC1CO1.Cl → CC(=O)NC(Cl)CO

| R | barrier (kJ/mol) | reaction energy (kJ/mol) |
|---|---|---|
| acetamido | 44 ± 2 | -136 ± 2 |
| 2-thienyl | 65 ± 3 | -129 ± 3 |
| propynyl | 106 ± 2 | -129 ± 2 |
| trimethylsilyl | 110 ± 2 | -140 ± 2 |
| isopropyl | 115 ± 2 | -127 ± 2 |
| chloromethyl | 135 ± 2 | -132 ± 2 |
| chloro | 140 ± 1 | -122 ± 1 |
| H | 145 ± 1 | -137 ± 1 |
| fluoromethyl | 145 ± 2 | -133 ± 2 |